Lowest calculated barriers found (electronic energies, gas phase; relative to separate molecules)

reaction, barrier, reaction energy (kcal/mol)
CC(C)=C1[C@H]2C[C@@]12C>>C=C(C)C=C=C(C)C  39.0 ± 0.3  -22.1 ± 0.3
CC(C)=C1[C@H]2C[C@@]12C>>C=CC(C)=C=C(C)C  51.4 ± 2.0  -20.9 ± 0.3
CC(C)=C1[C@H]2C[C@@]12C>>C=C(C)C1=C(C)CC1  52.8 ± 0.3  -27.4 ± 0.3
CC(C)=C1[C@H]2C[C@@]12C>>C=C(C)C1=CCC1C  57.0 ± 0.3  -25.2 ± 0.3
CC(C)=C1[C@H]2C[C@@]12C>>C=C1CC=C1C(C)C  58.7 ± 0.3  -21.6 ± 0.3
Brc1ccccn1.c1ccoc1>>BrC1=N[C@H]2C=C[C@@H]1[C@@H]1C=CO[C@@H]12  33.0 ± 0.9  +6.8 ± 0.8
Brc1ccccn1.c1ccoc1>>BrC1=N[C@H]2C=C[C@@H]1[C@H]1C=CO[C@H]12  34.6 ± 0.9  +7.2 ± 0.8
Brc1ccccn1.c1ccoc1>>Br[C@]12C=C[C@H](C=N1)[C@H]1OC=C[C@H]12  35.7 ± 0.9  +8.6 ± 0.8
Brc1ccccn1.c1ccoc1>>Br[C@]12C=C[C@H](C=N1)[C@@H]1C=CO[C@@H]12  38.1 ± 0.8  +10.8 ± 0.8
Brc1ccccn1.c1ccoc1>>Br[C@]12N=CC=C[C@H]1[C@@H]1C=C[C@H]2O1  39.0 ± 0.9  +17.5 ± 0.8
Brc1ccccn1.c1ccoc1>>BrC1=C[C@H]2[C@@H](C=N1)[C@@H]1C=C[C@H]2O1  39.7 ± 0.8  +21.0 ± 0.8
Brc1ccccn1.c1ccoc1>>BrC1=C[C@H]2[C@@H](C=N1)[C@H]1C=C[C@@H]2O1  39.8 ± 0.8  +20.5 ± 0.8
Brc1ccccn1.c1ccoc1>>BrC1=CC=C[C@H]2[C@H]3C=C[C@H](O3)N12  40.7 ± 0.9  +25.6 ± 0.8
Brc1ccccn1.c1ccoc1>>BrC1=C[C@H]2C=CN1[C@H]1OC=C[C@@H]21  50.8 ± 0.9  +27.0 ± 0.9
CC(=O)[S+]1CC1>>CC1=[S+]CCO1  30.3 ± 0.4  -18.3 ± 0.4
CC(=O)[S+]1CC1>>C/C=[S+]\C(C)=O  53.2 ± 0.5  -0.4 ± 0.4
CC(=O)[S+]1CC1>>C/C=[S+]/C(C)=O  53.8 ± 0.5  -0.4 ± 0.4
CC(=O)[S+]1CC1>>C=C(O)[S+]1CC1  80.1 ± 0.5  +13.9 ± 0.4